Isomers, calculated energies in kcal/mol (electronic energies, gas phase; best shapes found; from a machine-learned potential, ±0.5 kcal/mol)

| isomer | energy |
|---|---|
| C=C(C=O)/C(C)=C/C | 0 |
| CC1=C(C=O)CC1C | 5 |
| C=C1/C(=C\O)CC1C | 15 |
| C[C@]12C[C@H]1C/C2=C/O | 25 |

---

| isomer | energy |
|---|---|
| CCOC(=O)C1CCOC1 | 0 |
| C=C(CCO)C(=O)OCC | 5 |
| CCOC(=O)C1(C)CCO1 | 15 |

---

| isomer | energy |
|---|---|
| C=C(CC)C(=O)Cl | 0 |
| CCC(=C=O)CCl | 13 |
| OC1=C(CCl)CC1 | 22 |

---

| isomer | energy |
|---|---|
| CC[SiH](OC)N(C)C=O | 0 |
| CO[SiH](C)CN(C)C=O | 19 |
| C[SiH]([O-])C[N+](C)(C)C=O | 58 |